Calculated reactions, lowest barriers found (electronic energies, gas phase; reactants and products apart; closed-shell steps only; machine-learned potential)

reactant: CC/C=C/SC(S)CC
product: CCC=S.CCCC=S
reaction energy: 20.8 ± 0.6 kcal/mol
barrier: 35.3 ± 0.6 kcal/mol

reactant: CC/C=C/SC(S)CC
product: CC/C=C/S.CCC=S
reaction energy: 21.6 ± 0.6 kcal/mol
barrier: 40.9 ± 0.6 kcal/mol

reactant: CC/C=C/SC(S)CC
product: CC[C@@H]1CS[C@@H](CC)S1
reaction energy: -19.8 ± 0.6 kcal/mol
barrier: 53.4 ± 0.6 kcal/mol

reactant: CC/C=C/SC(S)CC
product: C/C=C/S/C=C/CC.S
reaction energy: 19.7 ± 0.6 kcal/mol
barrier: 58.7 ± 0.7 kcal/mol

reactant: CC/C=C/SC(S)CC
product: C/C=C\S/C=C/CC.S
reaction energy: 19.3 ± 0.6 kcal/mol
barrier: 60.1 ± 0.6 kcal/mol

---

reactant: C=C(C#N)C(C)CCC
product: C[C@@H]1CCC[C@]1(C)C#N
reaction energy: -16.5 ± 0.6 kcal/mol
barrier: 96.1 ± 0.6 kcal/mol

reactant: C=C(C#N)C(C)CCC
product: C[C@@H]1C[C@H](C)[C@@H](C#N)C1
reaction energy: -15.7 ± 0.6 kcal/mol
barrier: 97.8 ± 0.6 kcal/mol

---

reactant: C=C(CC)CPC
product: C=C(C)CC.C=P
reaction energy: 28.5 ± 0.5 kcal/mol
barrier: 43.8 ± 0.5 kcal/mol

reactant: C=C(CC)CPC
product: CCC1CP(C)C1
reaction energy: -4.8 ± 0.5 kcal/mol
barrier: 58.9 ± 2.1 kcal/mol

reactant: C=C(CC)CPC
product: CC[C@@H]1C[C@@H]1PC
reaction energy: 7.5 ± 0.5 kcal/mol
barrier: 77.9 ± 2.1 kcal/mol

---

reactant: C=C=N[C@@]12O[C@@H](C[C@@H]1F)[C@@H]2C
product: C=C/N=C1\O[C@H](C=C)C[C@@H]1F
reaction energy: -21.5 ± 0.8 kcal/mol
barrier: 40.6 ± 0.8 kcal/mol

reactant: C=C=N[C@@]12O[C@@H](C[C@@H]1F)[C@@H]2C
product: C=C=NC(=O)C(F)C/C=C/C
reaction energy: -13.3 ± 0.8 kcal/mol
barrier: 46.7 ± 0.8 kcal/mol

reactant: C=C=N[C@@]12O[C@@H](C[C@@H]1F)[C@@H]2C
product: C=C=N/C(=C\C)C(F)CC=O
reaction energy: -7.9 ± 0.8 kcal/mol
barrier: 48.4 ± 0.9 kcal/mol

reactant: C=C=N[C@@]12O[C@@H](C[C@@H]1F)[C@@H]2C
product: C#C/N=C1/[C@@H](C)[C@@H](O)C[C@@H]1F
reaction energy: -3.0 ± 0.8 kcal/mol
barrier: 65.4 ± 0.8 kcal/mol

reactant: C=C=N[C@@]12O[C@@H](C[C@@H]1F)[C@@H]2C
product: C#CN[C@@]12O[C@@H](C[C@@H]1F)[C@@H]2C
reaction energy: 13.7 ± 0.8 kcal/mol
barrier: 88.8 ± 0.8 kcal/mol

---

reactant: BCOC#CS.S=C1CSNO1
product: BCOC(=C=S)C1(S)CSNO1
reaction energy: -32.6 ± 0.9 kcal/mol
barrier: 17.0 ± 0.8 kcal/mol

reactant: BCOC#CS.S=C1CSNO1
product: BCOC(=C=S)SC1CSNO1
reaction energy: -31.9 ± 0.8 kcal/mol
barrier: 21.5 ± 0.9 kcal/mol

---

reactant: NOC(O)SC1=C(CF)C1
product: FCC1CC1=S.NOC=O
reaction energy: -13.7 ± 0.7 kcal/mol
barrier: 29.9 ± 0.7 kcal/mol

reactant: NOC(O)SC1=C(CF)C1
product: CC(=C=S)CF.NOC=O
reaction energy: -29.3 ± 0.7 kcal/mol
barrier: 30.2 ± 0.7 kcal/mol

reactant: NOC(O)SC1=C(CF)C1
product: FCC1=C(S)C1.NOC=O
reaction energy: 1.6 ± 0.7 kcal/mol
barrier: 35.9 ± 0.7 kcal/mol

reactant: NOC(O)SC1=C(CF)C1
product: NO[C@@H](O)[C@]1(CF)CC1=S
reaction energy: -17.9 ± 0.7 kcal/mol
barrier: 40.9 ± 0.7 kcal/mol

---

reactant: CC#CC(=O)Br.COCC(C)C
product: CO[C@@H](C(C)C)[C@@H](C)C(Br)=C=O
reaction energy: -21.8 ± 0.8 kcal/mol
barrier: 50.1 ± 0.9 kcal/mol

reactant: CC#CC(=O)Br.COCC(C)C
product: COC(C(C)=C=C(O)Br)C(C)C
reaction energy: -7.8 ± 0.8 kcal/mol
barrier: 73.9 ± 0.8 kcal/mol

reactant: CC#CC(=O)Br.COCC(C)C
product: CC#CC(O)(Br)C(C)(C)COC
reaction energy: -9.0 ± 0.8 kcal/mol
barrier: 82.8 ± 0.8 kcal/mol

---

reactant: C[C@@H]1OCN(C)[C@H]1C
product: C=CC(C)OCNC
reaction energy: 17.3 ± 0.6 kcal/mol
barrier: 68.2 ± 0.6 kcal/mol

reactant: C[C@@H]1OCN(C)[C@H]1C
product: C=CC(C)N(C)CO
reaction energy: 13.7 ± 0.6 kcal/mol
barrier: 68.3 ± 0.6 kcal/mol

reactant: C[C@@H]1OCN(C)[C@H]1C
product: C/C=C(\C)N(C)CO
reaction energy: 7.3 ± 0.6 kcal/mol
barrier: 83.5 ± 0.6 kcal/mol

reactant: C[C@@H]1OCN(C)[C@H]1C
product: CCC(C)N(C)C=O
reaction energy: -17.6 ± 0.6 kcal/mol
barrier: 90.8 ± 2.1 kcal/mol

---

reactant: C/C=C/SNC.NC1CCC=N1
product: CC[C@@H](N[C@H]1CCC=N1)SNC
reaction energy: -18.8 ± 0.8 kcal/mol
barrier: 61.7 ± 0.8 kcal/mol

reactant: C/C=C/SNC.NC1CCC=N1
product: CC[C@@H](SNC)[C@@H]1C=N[C@@H](N)C1
reaction energy: -21.4 ± 0.8 kcal/mol
barrier: 84.4 ± 0.9 kcal/mol

---

reactant: CC(=N)SC(N)=C=O
product: CC(=N)SC([O-])=C=[NH2+]
reaction energy: 18.1 ± 0.6 kcal/mol
barrier: 24.5 ± 0.6 kcal/mol

reactant: CC(=N)SC(N)=C=O
product: C=C=N.NC(=S)C=O
reaction energy: 13.0 ± 0.6 kcal/mol
barrier: 63.9 ± 0.6 kcal/mol

---

reactant: CC(=O)C1(ON)CCOCO1
product: CC(N)=O.O=C1CCOCO1
reaction energy: -53.1 ± 0.8 kcal/mol
barrier: 57.8 ± 2.2 kcal/mol

reactant: CC(=O)C1(ON)CCOCO1
product: C=C(O)C1(ON)CCOCO1
reaction energy: 12.6 ± 0.8 kcal/mol
barrier: 76.0 ± 0.8 kcal/mol

reactant: CC(=O)C1(ON)CCOCO1
product: C=CC(ON)(OCO)C(C)=O
reaction energy: 12.2 ± 0.8 kcal/mol
barrier: 79.5 ± 0.8 kcal/mol

reactant: CC(=O)C1(ON)CCOCO1
product: C.O=C1NOC12CCOCO2
reaction energy: 14.9 ± 0.8 kcal/mol
barrier: 90.6 ± 0.8 kcal/mol

---

reactant: CC1=CN(C)OCC1C
product: C=N/C=C(/C)C(C)CO
reaction energy: -21.0 ± 0.6 kcal/mol
barrier: 64.2 ± 0.6 kcal/mol